[R]CC([O-])(CC(C)=O)OC ([1,3] hydrogen shift): calculated barriers against R (electronic energies, gas phase; lowest routes found)

R = allyl: C=CCCC([O-])(CC(C)=O)OC → C=CCCC(O)(/C=C(\C)[O-])OC

| R | barrier (kcal/mol) | reaction energy (kcal/mol) |
|---|---|---|
| H | 35.8 ± 0.4 | 8.1 ± 0.4 |
| methoxymethyl | 36.6 ± 0.5 | 8.6 ± 0.5 |
| difluoromethyl | 39.6 ± 0.8 | 10.8 ± 0.8 |
| allyl | 34.6 ± 0.5 | 6.8 ± 0.5 |
| methoxycarbonyl | 38.4 ± 0.5 | 8.9 ± 0.5 |